Computed reactant, transition state and product (gas phase, no zero-point energy; from a machine-learned potential, ±3 kJ/mol)

CCC(CC)=C(CC)N=N → C/C=C(CC)/C(CC)=N\N ([1,5] hydrogen shift)

Start (Å)
C -0.149 -2.525 -1.594
C 0.147 -1.874 -0.242
C -0.098 -0.382 -0.246
C 0.747 0.414 -1.207
C 2.213 0.469 -0.775
C -1.027 0.212 0.525
C -1.432 1.659 0.542
C -0.779 2.419 1.696
N -1.824 -0.534 1.460
N -1.249 -1.062 2.429
H -1.181 -2.341 -1.888
H -0.003 -3.602 -1.532
H 0.500 -2.149 -2.383
H -0.465 -2.361 0.514
H 1.187 -2.070 0.028
H 0.684 -0.029 -2.202
H 0.371 1.430 -1.298
H 2.662 -0.523 -0.746
H 2.794 1.076 -1.468
H 2.303 0.906 0.219
H -2.517 1.689 0.655
H -1.198 2.140 -0.403
H -1.009 1.947 2.652
H -1.137 3.446 1.736
H 0.305 2.436 1.582
H -0.227 -0.866 2.386

Saddle point (Å), 149 kJ/mol above the start
C 0.270 -2.609 -1.474
C 0.170 -1.821 -0.187
C -0.051 -0.409 -0.207
C 0.178 0.357 -1.491
C 1.542 1.049 -1.472
C -0.765 0.243 0.828
C -0.983 1.729 0.896
C -0.357 2.309 2.162
N -1.579 -0.465 1.614
N -1.293 -1.764 1.821
H -0.538 -2.366 -2.160
H 0.215 -3.674 -1.255
H 1.217 -2.429 -1.987
H -0.904 -2.138 0.647
H 0.839 -2.209 0.574
H 0.144 -0.329 -2.335
H -0.608 1.091 -1.661
H 2.340 0.319 -1.347
H 1.716 1.594 -2.399
H 1.609 1.754 -0.643
H -2.058 1.909 0.909
H -0.571 2.230 0.024
H -0.784 1.836 3.045
H -0.538 3.381 2.226
H 0.722 2.146 2.176
H -0.322 -1.815 2.134

Product (Å), -51 kJ/mol from the start
C 1.685 -1.990 -0.777
C 0.866 -1.161 0.163
C -0.174 -0.382 -0.165
C -0.708 -0.223 -1.570
C 0.027 0.872 -2.343
C -0.898 0.390 0.888
C -0.364 1.714 1.359
C 0.974 1.610 2.085
N -2.011 -0.007 1.388
N -2.526 -1.201 0.897
H 1.340 -1.915 -1.804
H 1.664 -3.041 -0.483
H 2.729 -1.675 -0.749
H -1.806 -1.876 0.664
H 1.159 -1.200 1.207
H -0.629 -1.166 -2.112
H -1.771 0.012 -1.509
H 1.079 0.616 -2.463
H -0.409 1.009 -3.332
H -0.024 1.826 -1.819
H -1.118 2.148 2.014
H -0.253 2.380 0.499
H 0.886 0.966 2.959
H 1.304 2.593 2.418
H 1.745 1.198 1.436
H -3.156 -1.576 1.588

Changing bonds at start, saddle and product (Å; atoms numbered as listed): C2–H14 1.09, 1.40, 2.81; N10–H14 2.44, 1.29, 1.02